Computed reactions, easiest found (electronic energies, gas phase; reactants and products apart; closed-shell steps only; from a machine-learned potential)

reactant: C=C1CPC1=S.CC(Cl)/C=C/O
product: C[C@@H](Cl)[C@H]1SC2=C(CP2)C[C@@H]1O
barrier: 51 ± 4 kJ/mol
reaction energy: -179 ± 4 kJ/mol

reactant: C=C1CPC1=S.CC(Cl)/C=C/O
product: C[C@@H](Cl)[C@@H]1SC2=C(CP2)C[C@H]1O
barrier: 55 ± 4 kJ/mol
reaction energy: -171 ± 4 kJ/mol

reactant: C=C1CPC1=S.CC(Cl)/C=C/O
product: C=C1CP[C@@]1(S)[C@@H](C=O)[C@H](C)Cl
barrier: 79 ± 4 kJ/mol
reaction energy: -88 ± 4 kJ/mol

reactant: C=C1CPC1=S.CC(Cl)/C=C/O
product: C/C(Cl)=C/C=O.CC1=C(S)PC1
barrier: 96 ± 4 kJ/mol
reaction energy: -39 ± 4 kJ/mol

reactant: COC(O)/C=C(\C)O
product: C/C(O)=C\C=O.CO
barrier: 183 ± 1 kJ/mol
reaction energy: 34 ± 1 kJ/mol

reactant: COC(O)/C=C(\C)O
product: C=O.CC(O)/C=C/O
barrier: 225 ± 2 kJ/mol
reaction energy: 80 ± 1 kJ/mol

reactant: COC(O)/C=C(\C)O
product: C=C(O)/C=C/OC.O
barrier: 238 ± 1 kJ/mol
reaction energy: 59 ± 1 kJ/mol

reactant: COC(O)/C=C(\C)O
product: CO/C=C/C(C)=O.O
barrier: 260 ± 1 kJ/mol
reaction energy: 8 ± 1 kJ/mol

reactant: COC(O)/C=C(\C)O
product: C=C(C)O.COC=O
barrier: 284 ± 2 kJ/mol
reaction energy: -2 ± 1 kJ/mol

reactant: COC(O)/C=C(\C)O
product: C.COC(O)C=C=O
barrier: 379 ± 2 kJ/mol
reaction energy: 61 ± 1 kJ/mol

reactant: CC(C)(CCN)C(=O)O
product: CC1(C)CCNC1=O.O
barrier: 167 ± 3 kJ/mol
reaction energy: -3 ± 3 kJ/mol

reactant: CC(C)(CCN)C(=O)O
product: CC1(C)CC(N)C1(O)O
barrier: 389 ± 3 kJ/mol
reaction energy: 88 ± 3 kJ/mol

reactant: CC(C)(CCN)C(=O)O
product: C=N.CC(C)(C)C(=O)O
barrier: 444 ± 3 kJ/mol
reaction energy: 88 ± 3 kJ/mol

reactant: CC(C)(CCN)C(=O)O
product: CC(C)(O)C(=O)CCN
barrier: 531 ± 3 kJ/mol
reaction energy: 58 ± 3 kJ/mol

reactant: C/C=C/CC=O.C=C1C2=NC12Br
product: C[C@@H]1CC2=C3N([C@H]1CC=O)[C@]23Br
barrier: 142 ± 9 kJ/mol
reaction energy: 51 ± 4 kJ/mol

reactant: C/C=C/CC=O.C=C1C2=NC12Br
product: C[C@@H]1CC2=C3N([C@H]1CC=O)[C@@]23Br
barrier: 143 ± 4 kJ/mol
reaction energy: 32 ± 4 kJ/mol

reactant: CCCCN(C)C(C)=S
product: C=NCCCC.CC=S
barrier: 364 ± 3 kJ/mol
reaction energy: 152 ± 3 kJ/mol

reactant: CCCCN(C)C(C)=S
product: CCC/C=N/C.C[C]S
barrier: 401 ± 3 kJ/mol
reaction energy: 332 ± 3 kJ/mol

reactant: CC#CC(C)(CS)SCC
product: C=S.CC=C=C(C)SCC
barrier: 189 ± 3 kJ/mol
reaction energy: 122 ± 3 kJ/mol

reactant: CC#CC(C)(CS)SCC
product: CCSC1(C)C=C(C)SC1
barrier: 244 ± 3 kJ/mol
reaction energy: -138 ± 3 kJ/mol

reactant: CC#CC(C)(CS)SCC
product: C=C=C=C(C)CS.CCS
barrier: 288 ± 3 kJ/mol
reaction energy: 129 ± 3 kJ/mol

reactant: CC#CC(C)(CS)SCC
product: C=S.CC#CC(C)SCC
barrier: 320 ± 3 kJ/mol
reaction energy: 122 ± 3 kJ/mol

reactant: CC#CC(C)(CS)SCC
product: C[C-]1[SH+]CC2(C)SCCC12
barrier: 330 ± 9 kJ/mol
reaction energy: 52 ± 3 kJ/mol

reactant: C=C(CCC)C(=C)SC
product: CCCC1=C(SC)CC1
barrier: 173 ± 3 kJ/mol
reaction energy: 18 ± 3 kJ/mol

reactant: C=C(CCC)C(=C)SC
product: C=C.C=C(C)C(=C)SC
barrier: 252 ± 3 kJ/mol
reaction energy: 99 ± 3 kJ/mol

reactant: C=C(CCC)C(=C)SC
product: C=C1SCC1(C)CCC
barrier: 378 ± 3 kJ/mol
reaction energy: -24 ± 3 kJ/mol

reactant: COC(C)(C=C=C=S)CN
product: CC1(CN)C=C(C=S)CO1
barrier: 246 ± 9 kJ/mol
reaction energy: -148 ± 3 kJ/mol

reactant: COC(C)(C=C=C=S)CN
product: C=C(C=C=C=S)CN.CO
barrier: 268 ± 3 kJ/mol
reaction energy: 59 ± 3 kJ/mol

reactant: COC(C)(C=C=C=S)CN
product: C/C(C=C=C=S)=C/N.CO
barrier: 276 ± 3 kJ/mol
reaction energy: 3 ± 3 kJ/mol

reactant: COC(C)(C=C=C=S)CN
product: C#CC=S.C=C(CN)OC
barrier: 280 ± 3 kJ/mol
reaction energy: 114 ± 3 kJ/mol